Isomers by computed energy, kJ/mol (electronic energies, gas phase; best shapes found)

C/C=C1/NP(C)C(C)N1OC < CON1[C][C@@H](C)NP(C)[C@@H]1C < CC#CN(OC)C(C)P(C)N
0, 116 ± 3, 140 ± 3

C=[NH+]/C(S)=C(/[S-])C(N)=O < C=N/C(S)=C(/[S-])C(=[NH2+])O < C=N/C(S)=C(\[S-])C(=[NH2+])O < C=N[C@@]1(S)C(=S)[C@@]1(N)O
0, 12 ± 3, 84 ± 3, 218 ± 3

C=C1C=C(Cl)SC1 < S=C(Cl)C=C1CC1 < C=C1[CH-][S+]=C(Cl)C1 < CC1=C=C(Cl)SC1 < ClC12C=C(CS1)C2
0, 127 ± 2, 151 ± 9, 208 ± 2, 320 ± 2

CC[C@@H](O)C(=O)[C@@H](C)N < CC[C@@H](O)C(=O)[C@H](C)N < CC/C(O)=C(\O)C(C)N
0, 2 ± 3, 40 ± 3